Ring closure (ring of 4), calculated (gas phase, no zero-point energy; closed-shell steps only; ±0.5 kcal/mol)

barrier, reaction energy in kcal/mol
C=C/C(=C/C)CCl>>CC1CC=C1CCl  43.1  8.7
CC(=C/O)/N=N/CN>>CC1=NN(CN)C1O  48.1  11.9
C/C(F)=C(/C)C(=O)CN>>CC1=C(CN)OC1(C)F  46.0  19.1
C=C(Cl)C(=O)SP>>PSC1=C(Cl)CO1  58.8  34.7
CC(=C=O)N=C=O>>CC1=NC(=O)C1=O  38.4  5.7
C=CC(=S)SC(C)F>>CC(F)SC1=CCS1  34.1  8.5
C=C(N)/C(Cl)=C/F>>NC1=C(Cl)C(F)C1  31.7  -1.1
CC(C)=C1CCOC1=O>>CC1(C)OC2=C1CCO2  70.7  60.4
B/C=C\NC>>C[NH+]1[BH2-]C=C1  16.9  3.4
C[SiH]1CC(=S)C(=C=O)C1>>C[SiH]1CC2=C(C1)C(=O)S2  4.4  -0.3
C=N/C(C)=C(\C)CCN>>CC1=NCC1(C)CCN  41.4  -1.2
C=N/C(C#CCl)=C\C>>CC1CN=C1C#CCl  45.3  5.1